Isomers, calculated energies in kcal/mol (gas phase, electronic energies; best shapes found; from a machine-learned potential, ±0.6 kcal/mol)

C[C@@H]1C[C@@H](C)C(C)(C)S1 < C[C@@H]1C[C@@H](C)[C@@H](C)CS1 < C=CCC(C)C(C)(C)S
0, 1, 23

Cc1cccoc1=O ≈ CC1=CC(=O)CC1=O < CC(=C=O)/C=C\C=O < CC1=C[C@@H]2O[C@@H]2C1=O < CC1=CC2OC2=C1O
0, 0, 33, 36, 91

C=C1[C@@H](N)C(=O)N[C@H]1CC#N < N#CCCNc1occc1N < C#CC(N)C(=O)NCCC#N < C=C1NC1C(=O)NCCC#N < C#CC(N)/C(O)=N\CCC#N < C#C[C@@H]1N[C@]1(O)NCCC#N
0, 16, 31, 34, 49, 66

NCC(=O)NCC(N)=O < N=C(O)CNC(=O)CN < NCC(=O)N/C=C(\N)O < N=C1CNC(O)(CN)O1 < N/C=C(/O)NCC(N)=O
0, 11, 21, 22, 25

CC(N=[N+]=[N-])c1ccc(F)cc1 < C/C(=N/N=N)c1ccc(F)cc1 < C/C=C1/C=CC(F)=CC1N=[N+]=[N-] < C/C=C1\C=CC(F)=CC1N=[N+]=[N-]
0, 10, 29, 30

NCC(=O)NCC=O < NCC1=NCC(O)O1 < NCC(=O)N/C=C/O < N/C=C1/NCC(O)O1 < N/C=C(/O)NCC=O < O=CCNC1(O)CN1 < N/C=C(\[O-])[NH2+]CC=O
0, 6, 8, 21, 27, 39, 46